Addition: 6 computed examples (electronic energies, gas phase; relative to the pair in contact; from a machine-learned potential, ±0.02 eV)

(barrier; eV)
C=C=CC(F)(F)F.[C-]#N>>C=[C-]C(C#N)C(F)(F)F  0.77
C=C=CBr.CC#[O+]>>C=C=[O+]C(=C)CBr  1.46
C=C=CC(F)F.[OH-]>>[CH2-]/C(O)=C/C(F)F  0.20
C#CC=C=C.C=C[O-]>>[CH-]=C=CC(=C)OC=C  0.45
C=C=CF.C=[NH2+]>>[NH3+]CCC#CF  1.18
C=C=C.[CH2-]C#N>>C=[C-]CCC#N  0.97